Computed reactions, easiest found (gas phase, no zero-point energy; products apart; closed-shell steps only)

reaction, reaction energy, barrier (kJ/mol)
O=C(/C=C/CO)CCO -> C=C(O)/C=C/CO.C=O | +127 ± 2 | 171 ± 2
O=C(/C=C/CO)CCO -> O=C1CCOC(CO)C1 | -51 ± 2 | 242 ± 2
O=C(/C=C/CO)CCO -> OC/C=C(O)/C=C/CO | +33 ± 2 | 245 ± 2
O=C(/C=C/CO)CCO -> O=C1CCOC1CCO | -35 ± 2 | 272 ± 2
O=C(/C=C/CO)CCO -> C=CC(=O)/C=C/CO.O | +59 ± 2 | 284 ± 2
O=C(/C=C/CO)CCO -> O=C(CCO)CC1CO1 | +59 ± 2 | 291 ± 2
O=C(/C=C/CO)CCO -> OCC=C=C(O)CCO | +115 ± 2 | 308 ± 2
O=C(/C=C/CO)CCO -> C=O.CC(=O)/C=C/CO | +86 ± 2 | 399 ± 2
O=C(/C=C/CO)CCO -> C=CC(=O)CCO.C=O | +84 ± 2 | 407 ± 2
C#CCC(=O)/C=C/C(O)Br -> Br.C#CCC(=O)/C=C/C=O | +46 ± 3 | 119 ± 3
C#CCC(=O)/C=C/C(O)Br -> OC(Br)/C=C/c1ccco1 | -136 ± 3 | 255 ± 3
C#CCC(=O)/C=C/C(O)Br -> O[C@@H](Br)/C=C/[C@@H]1C=C=CO1 | +183 ± 3 | 301 ± 3
C#CCC(=O)/C=C/C(O)Br -> C#CCC(=O)C[C@@H]1O[C@H]1Br | +62 ± 3 | 313 ± 3
C#CCC(=O)/C=C/C(O)Br -> C#CCC(=O)C=C=CBr.O | +121 ± 3 | 340 ± 3
NCC(O)/C=C/C(=O)C1CCC1 -> NCC=C=CC(=O)C1CCC1.O | +107 ± 4 | 327 ± 4
NCC(O)/C=C/C(=O)C1CCC1 -> CN.O=C/C=C/C(=O)C1CCC1 | +74 ± 4 | 417 ± 4
O=C(O)C(=O)/C=C/C(O)CCO -> C=CO.O=C(O)C(=O)C/C=C/O | +101 ± 2 | 246 ± 2
O=C(O)C(=O)/C=C/C(O)CCO -> O=C=CCC(O)CCO.O=C=O | -19 ± 2 | 258 ± 2
O=C(O)C(=O)/C=C/C(O)CCO -> O=C(O)/C=C/C(O)CCO.[C-]#[O+] | -5 ± 2 | 258 ± 2
O=C(O)C(=O)/C=C/C(O)CCO -> C=C/C=C/C(=O)C(=O)O.C=O.O | +128 ± 2 | 303 ± 2
O=C(O)C(=O)/C=C/C(O)CCO -> O=C(CCO)CCC(=O)C(=O)O | -68 ± 2 | 324 ± 2
O=C(O)C(=O)/C=C/C(O)CCO -> CCO.O=C/C=C/C(=O)C(=O)O | +69 ± 2 | 406 ± 2
C=C(C)C(=O)/C=C\C(O)O -> C=C(C)/C(O)=C/[C@@H]1O[C@H]1O | +75 ± 2 | 139 ± 2
C=C(C)C(=O)/C=C\C(O)O -> C=C(C)C(=O)/C=C\C=O.O | +44 ± 2 | 197 ± 2
C=C(C)C(=O)/C=C\C(O)O -> CC(C)C(=O)/C=C\C(=O)O | -100 ± 2 | 222 ± 2
C=C(C)C(=O)/C=C\C(O)O -> C=CC(=O)C(=C)C.O=CO | +6 ± 2 | 327 ± 2
C=C(C)C(=O)/C=C\C(O)O -> C=C=C.O=C=CCC(O)O | +174 ± 2 | 333 ± 2
CC(C)C(O)/C=C\C(=O)CF -> CC(C)/C(O)=C/C=C(\O)CF | -2 ± 3 | 152 ± 3
CC(C)C(O)/C=C\C(=O)CF -> CC1(C)[C@@H](O)[C@@H]1/C=C(\O)CF | +65 ± 3 | 260 ± 3
CC(C)C(O)/C=C\C(=O)CF -> CC(C)[C@@H]1O[C@H]1CC(=O)CF | +41 ± 3 | 266 ± 3
CC(C)C(O)/C=C\C(=O)CF -> CC(C)[C@@H](O)C[C@H]1C(=O)[C@@H]1F | +120 ± 3 | 291 ± 3
CC(C)C(O)/C=C\C(=O)CF -> CC(C)C=C=CC(=O)CF.O | +98 ± 3 | 313 ± 3
CC(C)C(O)/C=C\C(=O)CF -> C=CC(=O)CF.CC(C)C=O | +66 ± 3 | 399 ± 3
CC(=O)NC(=O)/C=C\C(O)c1ccncc1 -> C=CC(=O)NC(C)=O.O=Cc1ccncc1 | +44 ± 5 | 381 ± 5
O=C(/C=C/CO)C(F)(F)F -> O=C(CC1CO1)C(F)(F)F | +54 ± 3 | 275 ± 3
O=C(/C=C/CO)C(F)(F)F -> OCC=C=C(O)C(F)(F)F | +98 ± 3 | 322 ± 3
O=C(/C=C/CO)C(F)(F)F -> C=C=CC(=O)C(F)(F)F.O | +95 ± 3 | 329 ± 3
O=C(/C=C/CO)C(F)(F)F -> C=CC(=O)C(F)(F)F.C=O | +88 ± 3 | 408 ± 3